Computed activation energies (gas phase, no zero-point energy; relative to separate molecules; closed-shell steps only)

O=CC(Cl)/C=C/C(F)F
→ FC(F)C/C=C/Cl.[C-]#[O+]: Ea = 46 ± 1 kcal/mol
→ O[C@H]1[C@H](Cl)[C@H]1C=C(F)F: Ea = 61 ± 1 kcal/mol
→ O=C[C@H](Cl)[C@H](F)/C=C/F: Ea = 65 ± 1 kcal/mol
→ Cl.O=C/C=C/C=C(F)F: Ea = 66 ± 1 kcal/mol
→ Cl.O=C/C=C\C=C(F)F: Ea = 67 ± 1 kcal/mol
→ O/C=C(Cl)\C=C\C(F)F: Ea = 70 ± 1 kcal/mol
→ C#CC(F)F.O/C=C/Cl: Ea = 74 ± 1 kcal/mol
→ F.O=C/C(Cl)=C/C=C/F: Ea = 77 ± 1 kcal/mol
C=C1SNCC1(C)OC
→ C=O.CC1=C(C)SNC1: Ea = 47 ± 1 kcal/mol
→ COC(C)(C=N)C(C)=S: Ea = 71 ± 2 kcal/mol
→ C=C(S)C(C)(C=N)OC: Ea = 71 ± 2 kcal/mol
→ C=NS/C(C)=C(\C)OC: Ea = 81 ± 2 kcal/mol
→ CO[C@]1(C)CN2S[C@@]21C: Ea = 94 ± 1 kcal/mol
CCN(CBr)CC=C=O
→ C=NCC.O=C=CCBr: Ea = 48 ± 1 kcal/mol
→ C=CC=O.CC/N=C\Br: Ea = 54 ± 1 kcal/mol
→ CC[NH+](CBr)CC#C[O-]: Ea = 57 ± 1 kcal/mol
→ C/C=N/CBr.C=CC=O: Ea = 61 ± 1 kcal/mol
→ C=CC=O.CC/N=C/Br: Ea = 67 ± 1 kcal/mol
→ CCN1CC=C(O)C1Br: Ea = 85 ± 1 kcal/mol
C#CCOCOC
→ C=C=C.COC=O: Ea = 45 ± 1 kcal/mol
→ C=C=COC.C=O: Ea = 59 ± 1 kcal/mol
→ C=C=COCOC: Ea = 74 ± 1 kcal/mol
→ C#CCOC.C=O: Ea = 77 ± 1 kcal/mol
→ C/C=C1/COCO1: Ea = 86 ± 1 kcal/mol
→ C#CC=O.COC: Ea = 89 ± 1 kcal/mol
CCC(C)(C)C1=NC(C)C1
→ C=C(/N=C/C)C(C)(C)CC: Ea = 35 ± 1 kcal/mol
→ C.CCC(C)(C)C1=NC=C1: Ea = 103 ± 2 kcal/mol
c1ccc(COCOCC2CO2)cc1
→ CC(=O)COCOCc1ccccc1: Ea = 65 ± 2 kcal/mol
→ OC/C=C\OCOCc1ccccc1: Ea = 67 ± 1 kcal/mol
O=CC(Cl)/C=C/CO
→ Cl.O=C/C=C\C=C/O: Ea = 55 ± 1 kcal/mol
→ Cl.O=C=C/C=C/CO: Ea = 69 ± 2 kcal/mol
COCOCP(C)C
→ C=O.COCP(C)C: Ea = 72 ± 1 kcal/mol
→ COC.CP(C)C=O: Ea = 76 ± 1 kcal/mol
→ C=P(=C)C.COCO: Ea = 78 ± 1 kcal/mol
→ COC=O.CP(C)C: Ea = 80 ± 2 kcal/mol
→ [CH2-][OH+]COCP(C)C: Ea = 91 ± 1 kcal/mol
→ COCCP(C)CO: Ea = 96 ± 1 kcal/mol
C#[N+][O-].COCOCBr
→ C[O+](/C=N\[O-])COCBr: Ea = 32 ± 1 kcal/mol
→ COCOCO/N=C\Br: Ea = 38 ± 1 kcal/mol
→ COC(/C=N\O)OCBr: Ea = 51 ± 1 kcal/mol
CCC(O)(CC)SNF
→ CCC(=O)CC.F.N=S: Ea = 9 ± 1 kcal/mol
→ C/C=C(\O)CC.FNS: Ea = 55 ± 1 kcal/mol
→ C/C=C(\CC)SNF.O: Ea = 75 ± 1 kcal/mol
NC(S)=C=C=CO
→ NC(=S)C#CCO: Ea = 32 ± 1 kcal/mol
→ [NH3+]C([S-])=C=C=CO: Ea = 33 ± 1 kcal/mol
→ NC(=S)C=C=CO: Ea = 34 ± 1 kcal/mol
C#CC/C=C/CC=O
→ C#C/C=C\[C@H]1C[C@H]1O: Ea = 53 ± 1 kcal/mol
→ C=C1CC1/C=C\C=O: Ea = 53 ± 1 kcal/mol
→ O=CCC1C=CC=C1: Ea = 68 ± 1 kcal/mol